Lowest calculated barriers found (gas phase, no zero-point energy; reactants and products apart; machine-learned potential, ±3 kJ/mol)

**C=P(C)(C)C.OCCF**

| product | barrier (kJ/mol) | reaction energy (kJ/mol) |
|---|---|---|
| CP(C)(C)(C)OCCF | -2 | -89 |
| CP(C)(C)(O)CCCF | 274 | -121 |

---

**C=P(C)(C)C.FCS**

| product | barrier (kJ/mol) | reaction energy (kJ/mol) |
|---|---|---|
| CP(C)(C)(C)C(F)S | 98 | -8 |
| CP(C)(C)(F)CCS | 193 | -203 |
| C=P(C)(C)CSCF.[H][H] | 273 | +59 |
| CP(C)(C)(CF)CS | 282 | +15 |

---

**C=P(C)(C)C.FCCF**

| product | barrier (kJ/mol) | reaction energy (kJ/mol) |
|---|---|---|
| CP(C)(C)(F)CCCF | 203 | -203 |
| CC(F)CF.CP(C)C | 252 | -129 |
| C.CP(C)CC(F)CF | 366 | -133 |